Computed reactions, easiest found (electronic energies, gas phase; relative to separate molecules; from a machine-learned potential, ±0.5 kcal/mol)

reaction, reaction energy, barrier (kcal/mol)
NO.O=C=CCl >> NOC(=O)CCl  -43.2  33.3